Loss of hydrogen cyanide: 10 computed examples (gas phase, electronic energies; products apart; closed-shell steps only; machine-learned potential, ±3 kJ/mol)

barrier, reaction energy in kJ/mol
C=NC(N=O)N(C)CC>>C#N.CCN(C)/C=N/O  116  -81
C=NC(C#CC(C)C)CO>>C#N.CC(C)C=C=CCO  184  +21
C=CC(C#N)(N=C)C(=O)C=O>>C#N.C=C/C(C#N)=C(/O)C=O  193  -40
C=NC1(C)[SiH2]/C1=C(\C)O>>C#N.CC1=C(C(C)O)[SiH2]1  207  +26
C#CC(=S)N=C>>C#N.C=C=C=S  208  +24
CC[C@]1([C@@H](C=N)CBr)CN1>>C#N.CC/C(=C/CBr)CN  212  -3
C=NC(C)C(=C)/C=C(\O)C=O>>C#N.C/C=C(C)/C=C(\O)C=O  216  -5
CCC(CC)N(C)C=N>>C#N.CCC(CC)NC  277  +78
CC[C@]1([C@@H](C=N)CBr)CN1>>C#N.CCC1(CCBr)CN1  418  +39
CC(Cl)(CF)SCC=N>>C#N.CSC(C)(Cl)CF  423  +27